Lowest calculated barriers found (electronic energies, gas phase; products apart; closed-shell steps only)

Start: N#Cc1ccc(CN(C=O)CC(=O)O)cc1

| product | reaction energy (kcal/mol) | barrier (kcal/mol) | kind |
|---|---|---|---|
| CC(=O)O.N#Cc1ccc(CN=C=O)cc1 | 8.6 ± 1.1 | 95.9 ± 2.3 | loss of acetic acid |

Start: COCN(C=O)COC(C)=O

| product | reaction energy (kcal/mol) | barrier (kcal/mol) | kind |
|---|---|---|---|
| C=C(O)OCN(C=O)COC | 28.0 ± 0.8 | 75.2 ± 0.8 | [1,3] hydrogen shift |
| C=O.CC(=O)OCN(C)C=O | 11.8 ± 0.8 | 79.8 ± 0.8 | loss of formaldehyde |
| C=O.CO/C=N/COC(C)=O | 30.6 ± 0.8 | 82.3 ± 0.8 | loss of formaldehyde |
| C.CC(=O)OCN(C=O)C=O | -7.8 ± 0.8 | 91.5 ± 2.1 | loss of methane |
| COC(C)=O.COCN=C=O | 13.2 ± 0.8 | 97.3 ± 0.8 |  |

Start: C=C=NCN(C)C

| product | reaction energy (kcal/mol) | barrier (kcal/mol) | kind |
|---|---|---|---|
| C=CN=C.C=NC | 12.9 ± 0.5 | 38.5 ± 0.5 |  |
| CN(C)CCC#N | -28.1 ± 0.5 | 39.3 ± 0.5 | [1,3] shift of a group |
| C#C[N-]C[NH+](C)C | 42.1 ± 0.5 | 48.7 ± 0.5 | [1,5] hydrogen shift |
| CC1=NCN(C)C1 | -29.2 ± 0.5 | 77.1 ± 0.6 |  |